Computed reactions and their energies (gas phase, electronic energies; relative to separate molecules; from a machine-learned potential, ±0.8 kcal/mol)

product, reaction energy (kcal/mol)

From Nc1ccc(C=C=O)cc1.[SiH4]
Nc1ccc(C([SiH3])C=O)cc1	-28.3  (addition)
NC1=CC([SiH3])/C(=C\C=O)C=C1	-5.6  (addition)
NC1=CC/C(=C\C(=O)[SiH3])C=C1	2.1  (addition)
NC1=CCC(C=C=O)=CC1[SiH3]	1.3  (addition)
N[C@H]1C=C[C@@]([SiH3])(C=C=O)C=C1	13.4  (addition)
From CN(C)/C=C/CC#N.O=CO
CN(C)CC(CC#N)OC=O	-11.1  (addition)